Calculated reaction energies (gas phase, electronic energies; products apart; machine-learned potential, ±0.6 kcal/mol)

C=C(CN)[N:1]1[CH2:2][O:3][CH2:4]1>>C=C(CN)[N:1]=[CH2:2].[O:3]=[CH2:4]
broken N1-C4, C2-O3
reaction energy +4.2 kcal/mol

C1OCN1[C:2](C[NH2:3])=[CH2:1]>>C1OCN1[C:2]1([CH3:1])C[NH:3]1
broken N3-H4; formed C1-H4, C2-N3
reaction energy +10.0 kcal/mol

* * *

N#CC1=C(F)[O:1][C:2]2=[CH:3][CH:4]12>>N#C/C(C(F)=[O:1])=[CH:4]/[C:2]#[CH:3]
broken O1-C2, C3-C4
reaction energy -59.1 kcal/mol

N#CC1=C(F)O[C:1]2=C[CH:2]12>>N#Cc1c(F)[o+][c-:1]c[cH:2]1
broken C1-C2
reaction energy -31.8 kcal/mol

N#CC1=[C:1](F)O[C:2]2=[CH:3][CH:4]12>>N#CC1=[CH:4][C:3]#[C:2]O[CH:1]1F
broken C2-C4, C3-H5; formed C1-H5
reaction energy +8.6 kcal/mol